Easiest reactions found, calculated (gas phase, electronic energies; from a machine-learned potential)

# C=C1OC(=C=N)C(=O)C1O

| product | reaction energy (kcal/mol) | barrier (kcal/mol) | kind |
|---|---|---|---|
| C=C1OC(C#N)=C(O)C1O | -16 ± 1 | 29 ± 1 | [1,5] hydrogen shift |
| C=C1O[C@]2(C=N2)C(=O)[C@@H]1O | 11 ± 1 | 59 ± 1 |  |
| C=C1OC(C#[NH+])C([O-])=C1O | 29 ± 2 | 66 ± 1 | hydrogen shift |
| C=C(C=O)OC(=C=O)C=N | 7 ± 1 | 70 ± 1 |  |
| N=C1C/C(=C\O)OC1=C=O | 1 ± 1 | 80 ± 1 | [3,3] sigmatropic shift |